Isomers, calculated energies in kcal/mol (gas phase, electronic energies; best shapes found; machine-learned potential)

isomer,energy
OC(S)C1=NC1,0.0
O/N=C1/CC1S,22.9 ± 0.4
ON1C/C1=C/S,34.7 ± 0.4
C=C(C=[SH+])[N-]O,50.7 ± 2.0